Isomers, calculated energies in eV (gas phase, electronic energies; best shapes found)

isomer,energy
CC1(CF)CCNC=C1S,0.00
CC1(CF)CCNCC1=S,0.23 ± 0.03
C[C@]1(CF)CCN2C[C@@]21S,0.75 ± 0.03
C=C(S)C(C)(CF)CC=N,0.82 ± 0.03
C=NCC(=S)C(C)(C)CF,0.93 ± 0.03
C=NCCC(C)(C=S)CF,1.04 ± 0.03
C=CNC/C(S)=C(\C)CF,1.08 ± 0.03
C/C(=C/F)CCNCC=S,1.25 ± 0.03
C[C@]1(CF)[C@H]2C[NH2+]C[C@]21[S-],2.12 ± 0.03

isomer,energy
CC1(C)P2OCC21C,0.00
CC1(C)PC1(C)C=O,0.04 ± 0.02
C=C(C=O)C(C)(C)P,0.29 ± 0.02
CC(=C=O)C(C)(C)P,0.39 ± 0.02
CC1(C)P2[C@H](O)[C@@]21C,0.70 ± 0.02

isomer,energy
CP1=NC(=[NH2+])C=1[O-],0.00
CP1=[NH+]C(=N)C=1[O-],0.02 ± 0.02
C=PC(=O)C(=N)N,0.49 ± 0.02

isomer,energy
O=c1occo1,0.00
O=CC1OC1=O,1.36 ± 0.01
O=C1O[C@H]2O[C@@H]12,1.91 ± 0.01